Calculated reactions, lowest barriers found (gas phase, electronic energies; reactants and products apart; closed-shell steps only; from a machine-learned potential)

Reactions of BC[SiH2]C=O.CCc1no[nH]o[nH]1
  CC/C(N=O)=[NH+]/[BH2-]C[SiH2]C=O.N=O   energy change -26.6 ± 0.9 kcal/mol, barrier 25.4 ± 0.9 kcal/mol
  BC[SiH](C=O)NO/N=C(/CC)NO   energy change -52.6 ± 0.9 kcal/mol, barrier 41.9 ± 1.0 kcal/mol
Reactions of CC1=CC[C@H](C)[C@@H]1F
  CC1=CC(C)C=C1.F   energy change +11.2 ± 0.6 kcal/mol, barrier 57.1 ± 0.6 kcal/mol  (loss of hydrogen fluoride)
  C[C@H]1[C@@H]2C[C@@H](C2)[C@@H]1F   energy change +13.8 ± 0.6 kcal/mol, barrier 80.7 ± 2.1 kcal/mol
Reactions of C=C(N=O)/C(C=O)=C\CC
  C/C=C/C(C=O)=C(\C)N=O   energy change -2.0 ± 0.7 kcal/mol, barrier 37.5 ± 0.7 kcal/mol  ([1,5] hydrogen shift)
  CCC1CC(N=O)=C1C=O   energy change +10.4 ± 2.1 kcal/mol, barrier 47.7 ± 2.1 kcal/mol  (ring closure (ring of 4))
  CCC1ON=C(C)C1=C=O   energy change -26.6 ± 0.7 kcal/mol, barrier 48.3 ± 0.7 kcal/mol
Reactions of CCC(C)(CC)SCC=O
  C/C=C(/C)CC.O=CCS   energy change +21.4 ± 0.7 kcal/mol, barrier 60.8 ± 0.8 kcal/mol
  C=C(CC)CC.O=CCS   energy change +22.6 ± 0.7 kcal/mol, barrier 64.1 ± 0.7 kcal/mol
  CCC(C)(CC)S/C=C/O   energy change +7.0 ± 0.7 kcal/mol, barrier 65.8 ± 0.7 kcal/mol  ([1,3] hydrogen shift)
  CCC(C)(CC)S/C=C\O   energy change +1.5 ± 0.7 kcal/mol, barrier 71.3 ± 0.7 kcal/mol  ([1,3] hydrogen shift)
  C=C=O.CCC(C)(S)CC   energy change +18.9 ± 0.7 kcal/mol, barrier 75.0 ± 2.1 kcal/mol  (loss of ketene)
  CC[C@H](C)[C@@H](C)SCC=O   energy change -0.1 ± 0.7 kcal/mol, barrier 84.7 ± 0.7 kcal/mol
  CCC(C)(CCC=O)SC   energy change -0.8 ± 0.7 kcal/mol, barrier 91.8 ± 0.7 kcal/mol
Reactions of C[C@H](F)[C@H](S)NO
  C[C@H](F)[C@H]([S-])[NH2+]O   energy change +11.6 ± 0.5 kcal/mol, barrier 29.7 ± 0.5 kcal/mol  ([1,3] hydrogen shift)
  CC(F)/C=N\O.S   energy change +8.3 ± 0.5 kcal/mol, barrier 48.4 ± 0.5 kcal/mol  (loss of hydrogen sulfide)
  CC(F)C(=N)S.O   energy change -29.8 ± 0.5 kcal/mol, barrier 59.1 ± 0.5 kcal/mol  (loss of water)
  C[C@H](F)[C@@H](O)NS   energy change -26.4 ± 0.5 kcal/mol, barrier 59.3 ± 0.6 kcal/mol
  C/C=C(\S)NO.F   energy change +11.7 ± 0.5 kcal/mol, barrier 61.9 ± 0.5 kcal/mol  (loss of hydrogen fluoride)
Reactions of CC1N=C1C#N.CNCC(N)=S
  CC(C(=N)C#N)N(C)CC(N)=S   energy change -45.0 ± 0.8 kcal/mol, barrier 30.8 ± 2.2 kcal/mol
  CNCC(=S)NC(=N)C1=NC1C   energy change -13.0 ± 0.8 kcal/mol, barrier 64.1 ± 0.9 kcal/mol  (addition)
Reactions of C=C=C(F)CO.C=CC(Cl)ON
  C=C(/C(F)=C\O)[C@H](C)[C@@H](Cl)ON   energy change -43.9 ± 0.9 kcal/mol, barrier 34.1 ± 0.8 kcal/mol  (addition)
  C=CC(F)(CO)C/C=C(\Cl)ON   energy change -40.3 ± 0.8 kcal/mol, barrier 36.0 ± 0.8 kcal/mol  (addition)
Reactions of C#CC1(CO)CCPO1
  C=C=C(CO)CCP=O   energy change -0.4 ± 0.6 kcal/mol, barrier 35.1 ± 0.6 kcal/mol
  C=C=C1CCPO1.C=O   energy change +21.8 ± 0.7 kcal/mol, barrier 48.8 ± 0.6 kcal/mol  (loss of formaldehyde)
  OCC1=C=COPCC1   energy change +12.0 ± 0.6 kcal/mol, barrier 67.6 ± 0.6 kcal/mol  ([1,3] shift of a group)
  C#C/C(=C\CPO)CO   energy change +8.5 ± 0.6 kcal/mol, barrier 74.9 ± 0.6 kcal/mol
  C=C1OCC12CCPO2   energy change -7.0 ± 0.6 kcal/mol, barrier 78.5 ± 0.7 kcal/mol
  C1=CC2(CCPO2)CO1   energy change -24.8 ± 0.6 kcal/mol, barrier 79.8 ± 0.6 kcal/mol
  C#CC1CCPO1.C=O   energy change +24.2 ± 0.6 kcal/mol, barrier 98.8 ± 0.6 kcal/mol  (loss of formaldehyde)